Calculated start, saddle point and product (electronic energies, gas phase; ±1.7 kJ/mol)

FC/N=C\Br → Br.[C-]#[N+]CF (loss of hydrogen bromide)

Start (Å)
F -1.44 0.63 1.59
C -0.87 0.18 0.44
N 0.56 0.22 0.58
C 1.31 -0.16 -0.34
Br 0.73 -0.84 -2.04
H -1.19 0.83 -0.38
H -1.21 -0.84 0.26
H 2.38 -0.15 -0.26

Saddle point (Å), 162 kJ/mol above the start
F -1.49 0.68 1.71
C -0.97 0.23 0.55
N 0.46 0.23 0.62
C 1.44 -0.01 0.04
Br 1.22 -0.99 -2.40
H -1.26 0.88 -0.27
H -1.28 -0.80 0.37
H 2.16 -0.35 -0.77

Product (Å), +80 kJ/mol from the start
F -0.59 0.89 2.27
C -1.17 0.45 1.12
N -0.17 0.07 0.19
C 0.63 -0.25 -0.59
Br 3.03 -1.28 -3.09
H -1.76 1.26 0.69
H -1.79 -0.41 1.35
H 2.10 -0.87 -2.09

Bond lengths, start to saddle to product (Å; atoms in order): C4–Br5 1.93, 2.64, 3.62; C4–H8 1.08, 1.13, 2.19; Br5–H8 2.53, 1.99, 1.43